Calculated reactions, lowest barriers found (gas phase, no zero-point energy; relative to separate molecules; closed-shell steps only)

reaction, barrier, reaction energy (kJ/mol)
NO.O/C=C\S>>ONC(O)CS,175 ± 2,-89 ± 2
NO.O/C=C\S>>NOC(O)CS,192 ± 2,-79 ± 2
C[C@]12C[SiH2][C@](C)(C1)C2>>C=C(C)C[SiH2]C(=C)C,265 ± 9,28 ± 2
C[C@]12C[SiH2][C@](C)(C1)C2>>C=C1CC(C)(C)C[SiH2]1,369 ± 2,-29 ± 2
C[C@]12C[SiH2][C@](C)(C1)C2>>C=C1C[SiH2]C(C)(C)C1,383 ± 2,-24 ± 2
C[C@]12C[SiH2][C@](C)(C1)C2>>CC1=C[SiH2]C(C)(C)C1,411 ± 2,-41 ± 2
C[C@]12C[SiH2][C@](C)(C1)C2>>C[SiH2]C1(C)C=C(C)C1,457 ± 2,47 ± 2